Partners for NCCO: lowest calculated barriers found (gas phase, electronic energies; relative to separate molecules; products apart, ions in contact; closed-shell steps only)

barrier and reaction energy in eV
methylenetrimethylphosphorane → CP(C)(C)(C)OCCN   0.14 ± 0.03   -0.85 ± 0.03
ozone → NC(CO)OOO   0.67 ± 0.09   -2.22 ± 0.02
phosphaethene → CPOCCN   1.20 ± 0.02   -1.47 ± 0.02
hydrazoic acid → N#N.[NH-][NH2+]CCO   1.53 ± 0.02   -0.31 ± 0.02
hydrogen bromide → C1C[NH2+]1.O.[Br-]   1.67 ± 0.02   0.11 ± 0.02
silane → NCCO[SiH3].[H][H]   1.68 ± 0.02   -0.67 ± 0.02
acetic acid → CC(O)(O)NCCO   1.70 ± 0.02   0.11 ± 0.02
cyclopentadiene → OCCNC1C=CCC1   1.99 ± 0.03   -0.56 ± 0.03
trimethylamine → CNC.CNCCO   4.09 ± 0.02   0.14 ± 0.02
ethanol → CC.NC[C]O.O   4.13 ± 0.02   2.07 ± 0.02